Computed reactions and their energies (gas phase, no zero-point energy; products apart; ±0.7 kcal/mol)

reaction, reaction energy (kcal/mol)
CC1=N[C@](C)(CO)[C@@H](S)O1>>CC(=O)NC(C)(C=S)CO  -2
CC1=N[C@](C)(CO)[C@@H](S)O1>>C/C(O)=N/C(C)(C=S)CO  +15
CC1=N[C@](C)(CO)[C@@H](S)O1>>C[C@]12N[C@](C)(CO1)[C@@H](S)O2  +5
CC1=N[C@](C)(CO)[C@@H](S)O1>>C=O.CC1=N[C@H](C)O[C@@H]1S  +29
CC1=N[C@](C)(CO)[C@@H](S)O1>>C=C(CO)C(S)OC(C)=N  +19
CC1=N[C@](C)(CO)[C@@H](S)O1>>C=C1N[C@](C)(CO)[C@@H](S)O1  +16